Isomers by computed energy, kcal/mol (gas phase, electronic energies; best shapes found; machine-learned potential, ±0.5 kcal/mol)

CCC(C)(Cl)CCC#N  0
[C-]#[N+]CCC(C)(Cl)CC  23
CC[C@@](C)(Cl)C[C@H]1C=N1  44

---

C#CC1=NSC(O)N1  0
C#C/C(N)=N/SC=O  4
C#C/C(=N/S)NC=O  9
C#CC(=N/S)/N=C/O  12

---

ClP1CN1  0
[CH2-]/[NH+]=P\Cl  14
N=PCCl  14
C=P(=N)Cl  15
[CH2-]/[NH+]=P/Cl  17

---

O=C(CCl)NCBr  0
N=C(CCl)OCBr  20
N/C(=C/Cl)OCBr  32
ClC1(OCBr)CN1  47